Isomers by computed energy, kcal/mol (gas phase, electronic energies; best shapes found; ±0.6 kcal/mol)

CCC1(C(C)C)CCS[SiH2]1  0.0
CC[SiH2]C1(C(C)C)CCS1  26.3
CC/[SiH]=C(/CCS)C(C)C  50.6

N[C@H](O)[C@]1(C=O)CCCO1  0.0
N=CC1(C(O)O)CCCO1  2.8
N[C@@H]1O[C@@H](O)[C@]12CCCO2  7.8

NCCC(=O)CCCO  0.0
NC/C=C(\O)CCCO  7.5
[NH3+]C/[C-]=C(\O)CCCO  70.9

CC(=O)CC#N  0.0
C=C(O)CC#N  10.1
N=C1C=C(O)C1  30.8